Calculated barriers for different R in [R]CC(=O)F with hydrogen chloride (addition) (gas phase, no zero-point energy; relative to separate molecules; lowest routes found; from a machine-learned potential, ±2 kJ/mol)

R = aminomethyl: Cl.NCCC(=O)F → NCCC(O)(F)Cl

| R | barrier relative to R = H (kJ/mol) | reaction energy (kJ/mol) |
|---|---|---|
| amino | -10 | -5 |
| ethyl | -7 | +1 |
| 4-chlorophenyl | -6 | -5 |
| cyclopropyl | -4 | 0 |
| acetyl | -3 | 0 |
| benzyl | -2 | 0 |
| methoxymethyl | -2 | -6 |
| cyclobutyl | -2 | +2 |
| tert-butyl | -2 | +11 |
| vinyl | -1 | -1 |
| H | 0 | 0 |
| propargyl | +2 | 0 |
| methylsulfinyl | +2 | 0 |
| propynyl | +3 | -3 |
| aminomethyl | +4 | +8 |
| ethynyl | +6 | -4 |
| 2-hydroxyethyl | +6 | +4 |
| hydroxymethyl | +9 | +4 |
| carboxymethyl | +13 | +6 |
(R = H: 143 kJ/mol)